Calculated reaction path (gas phase, electronic energies; machine-learned potential, ±0.7 kcal/mol)

COCCC(O)NC(C)=O → CC(=N)O.COCCC=O

23
reactant, positions in Å
C -1.255 0.004 0.474
C -0.761 1.186 -0.334
O -1.251 0.360 1.834
N -0.431 -1.168 0.225
C -0.718 -2.326 0.872
C 0.244 -3.465 0.665
O -1.697 -2.420 1.598
C 0.588 1.713 0.139
O 0.982 2.887 -0.541
C 1.376 2.653 -1.872
H -2.271 -0.260 0.172
H -0.724 0.890 -1.383
H -1.491 1.988 -0.241
H -1.648 -0.389 2.296
H 0.460 -1.066 -0.225
H 0.942 -3.486 1.500
H -0.314 -4.396 0.667
H 0.807 -3.373 -0.262
H 0.521 1.977 1.190
H 1.375 0.954 0.034
H 0.538 2.359 -2.507
H 2.146 1.875 -1.922
H 1.790 3.583 -2.250

23
transition state, 27.4 kcal/mol above the reactant
C -1.544 0.205 0.352
C -0.831 1.307 -0.398
O -1.597 0.251 1.617
N -0.492 -1.287 -0.054
C -0.453 -2.230 0.826
C 0.333 -3.490 0.672
O -1.124 -2.138 1.939
C 0.483 1.700 0.254
O 1.015 2.910 -0.250
C 1.487 2.799 -1.570
H -2.409 -0.193 -0.196
H -0.706 1.012 -1.441
H -1.501 2.171 -0.380
H -1.485 -1.167 1.988
H 0.070 -1.442 -0.879
H 1.064 -3.551 1.476
H -0.341 -4.339 0.772
H 0.837 -3.535 -0.288
H 0.317 1.856 1.316
H 1.220 0.895 0.139
H 0.676 2.648 -2.288
H 2.199 1.971 -1.666
H 1.994 3.730 -1.809

23
product, +17.8 kcal/mol relative to the reactant
C -1.710 0.564 0.612
C -1.022 1.681 -0.101
O -1.418 0.192 1.730
N -0.310 -1.659 -0.571
C -0.206 -2.626 0.253
C 0.401 -3.972 0.007
O -0.664 -2.521 1.507
C 0.154 2.243 0.678
O 0.774 3.328 0.021
C 1.540 2.932 -1.094
H -2.526 0.074 0.060
H -0.714 1.274 -1.066
H -1.758 2.462 -0.310
H -1.019 -1.625 1.644
H 0.092 -1.929 -1.462
H 1.218 -4.135 0.707
H -0.342 -4.746 0.185
H 0.772 -4.051 -1.010
H -0.184 2.623 1.639
H 0.881 1.447 0.871
H 0.915 2.587 -1.922
H 2.238 2.134 -0.827
H 2.101 3.803 -1.422

Bond lengths, start to saddle to product (Å; atoms in order): C1–N4 1.45, 1.87, 2.88; O3–H14 0.96, 1.47, 1.86; O7–H14 2.15, 1.04, 0.97